Calculated barriers (gas phase, electronic energies; ±3 kJ/mol)

From COC1(Cl)COC=NC1=O

| product | barrier (kJ/mol) | kind |
|---|---|---|
| COc1cocnc1=O.Cl | 187 | loss of hydrogen chloride |
| COC1(CCl)OC=NC1=O | 207 |  |
| C=C(Cl)OC.O=C=NC=O | 216 | retro-[4+2] cycloaddition |
| C=O.OC1=C(Cl)COC=N1 | 273 | loss of formaldehyde |
| CCl.O=C1COC=NC1=O | 323 | loss of chloromethane |
| [C-]#[N+]C(=O)C(Cl)(CO)OC | 331 |  |
| C=NC(=O)C(Cl)(C=O)OC | 343 |  |